Calculated reactions, lowest barriers found (gas phase, no zero-point energy; reactants and products apart; ±0.02 eV)

reaction, barrier, reaction energy (eV)
CC(Cl)=C=NCl.COOC=O>>COO[C@@H](Cl)O[C@@](C)(Cl)C#N  0.70  -1.91
COC(C)C(C)(C)Br>>Br.COC(C)=C(C)C  2.07  0.92
COC(C)C(C)(C)Br>>Br.C=C(C)C(C)OC  2.15  0.93
COC(C)C(C)(C)Br>>CO[C@@H](C)[C@@H](C)CBr  2.73  0.10
NC1(OC[SiH3])CCS1>>N=C(CCS)OC[SiH3]  1.08  -0.36
NC1(OC[SiH3])CCS1>>C=C(N)OC[SiH3].C=S  1.48  1.27
NC1(OC[SiH3])CCS1>>N=C1CCS1.OC[SiH3]  2.22  0.59
NC1(OC[SiH3])CCS1>>C=C.NC(=S)OC[SiH3]  2.47  0.24
C#CC1(C)OC(=C)CCC1=C>>C=C1CCC(=O)CC=C=C1C  1.18  -0.87
C#CC1(C)OC(=C)CCC1=C>>C#CC(C)=C1CCC(=O)CC1  1.52  -1.09
C#CC1(C)OC(=C)CCC1=C>>C#CCCC(=C)OC(C)=C=C  3.12  1.35